Easiest computed reactions found for CS(=O)(=O)C1=CC1, by partner (gas phase, electronic energies; relative to separate molecules; ±0.7 kcal/mol)

| partner | products | barrier (kcal/mol) | reaction energy (kcal/mol) |
|---|---|---|---|
| nitrone | CN1C[C@@]2(S(C)(=O)=O)C[C@H]2O1 | -4.2 | -61.3 |
| dimethylborane | CB(C)[C@@H]1C[C@H]1S(C)(=O)=O | -0.9 | -70.8 |
| borane | B/C(=C\C)S(C)(=O)=O | 4.4 | -78.0 |
| formonitrile oxide | CS(=O)(=O)[C@@]12C[C@@H]1C=NO2 | 4.8 | -73.4 |
| 1,3-butadiene | CS(=O)(=O)[C@@]12CC=CC[C@@H]1C2 | 9.3 | -78.8 |
| hydrogen bromide | CS(=O)(O)=C1CC1Br | 12.7 | 2.7 |
| cyclopentadiene | CS(=O)(=O)[C@@H]1C[C@H]1C1C=CC=C1 | 16.3 | -56.8 |
| ethanol | CCOC1CC1=S(C)(=O)O | 21.1 | 2.7 |
| silane | CS(=O)(O[SiH3])=C1CC1 | 24.2 | -30.8 |
| furan | CS1(=O)=C2CC2C2C=COC2O1 | 31.3 | 5.5 |
| pyridine | C=C(Cc1ccccn1)S(C)(=O)=O | 33.5 | -63.9 |
| aniline | CS1(=O)=C2CC2C2C(N)=CC=CC2O1 | 36.8 | 21.8 |
| methylamine | CS(=O)(=O)[C@@H]1C[C@H]1CN | 51.5 | -59.0 |
| formic acid | CS(=O)(O)=C1CC1C(=O)O | 54.8 | -9.9 |